Computed reactions and their energies (electronic energies, gas phase; products apart; ±0.03 eV)

CNC(O)(O)C(C)PO
→ CNC(=O)C(C)PO.O: ΔE -0.35 eV  (loss of water)
→ CC(PO)C(=O)O.CN: ΔE -0.06 eV  (loss of methylamine)
→ C/N=C(/O)C(C)PO.O: ΔE +0.28 eV  (loss of water)
→ CCPO.CNC(=O)O: ΔE -0.43 eV
→ CCC(O)(O)[NH+](C)P[O-]: ΔE -0.13 eV
→ CCC(O)(O)NC.O=P: ΔE +1.20 eV